Addition, calculated (electronic energies, gas phase; relative to separate molecules; closed-shell steps only; machine-learned potential, ±0.03 eV)

(barrier, reaction energy; eV)
B/C=C(\O)Cl.C=C(C)C(C)=N>>BCC(O)(Cl)CC(=C)C(C)=N  1.63  -0.76
C1O[C@@H]2C[C@H]1N2.OCC=S>>OC[C@@H](S)[C@]12CO[C@H](C1)N2  2.74  -1.12
NC/C(S)=C/Cl.S=C=NC1CC1>>S/C(=C\Cl)CN/C(S)=N\C1CC1  1.43  -0.20
CSSC(C)O.N=C/C(O)=C/O>>CSS[C@@H](C)O[C@@](O)(C=N)CO  2.10  -0.46